Computed reactions, easiest found (gas phase, no zero-point energy; reactants and products apart; closed-shell steps only)

reaction, reaction energy, barrier (eV)
C/C(CO)=C(\N)N=O>>CC(=C\O)/C(N)=N\O  -0.72 ± 0.02  1.15 ± 0.02
C/C(CO)=C(\N)N=O>>CC1(/C(N)=N\O)CO1  -0.08 ± 0.02  1.56 ± 0.02
C/C(CO)=C(\N)N=O>>C=C(CO)/C(N)=N/O  -0.77 ± 0.03  3.01 ± 0.02
COO.CS(=O)(=O)CBr>>COOS(C)(=O)(O)CBr  1.61 ± 0.03  1.77 ± 0.03
C=C=C(SS)C(C)(ON)SC>>C=CC(=S=S)C(C)(ON)SC  -0.46 ± 0.03  1.04 ± 0.03
C=C=C(SS)C(C)(ON)SC>>CSC(C)(ON)C1=C(C)S1=S  0.40 ± 0.03  1.39 ± 0.03
C=C=C(SS)C(C)(ON)SC>>C=C/C(SS)=C(\C)ON.C=S  0.55 ± 0.03  1.67 ± 0.03
C=C=C(SS)C(C)(ON)SC>>C#CC(=S)C(C)(ON)SC.S  0.98 ± 0.03  2.51 ± 0.03
C=C=C(SS)C(C)(ON)SC>>C=C(ON)SC.CC#CSS  1.08 ± 0.03  2.74 ± 0.03
C=C(C)CBr.Oc1ccccc1>>CC(C)(CBr)C1C=CC=CC1=O  -0.20 ± 0.04  1.42 ± 0.04
C=C(C)CBr.Oc1ccccc1>>C/C(=C\Br)CC1CC=CC=C1O  0.43 ± 0.04  2.31 ± 0.04
C=C(C)CBr.Oc1ccccc1>>CC(CBr)COc1ccccc1  -0.60 ± 0.04  2.35 ± 0.04
C=C(C)CBr.Oc1ccccc1>>C=C(CBr)CC1(O)C=CCC=C1  0.57 ± 0.04  3.08 ± 0.04
C/N=C(\F)SCl.C=C(Cl)OCO>>C=N[C@](F)(C[C@H](Cl)OCO)SCl  -1.03 ± 0.04  1.59 ± 0.04
C/N=C(\F)SCl.C=C(Cl)OCO>>C=N[C@](F)(SCl)[C@](C)(Cl)OCO  -0.93 ± 0.04  1.83 ± 0.04
C/N=C(\F)SCl.C=C(Cl)OCO>>C=N[C@](F)(SCl)[C@@](C)(Cl)OCO  -0.91 ± 0.04  1.91 ± 0.04
C1=CCC=C1.ClCCBr>>ClC[C@H](Br)[C@@H]1C=CCC1  -0.87 ± 0.03  2.29 ± 0.03
C1=CCC=C1.ClCCBr>>ClC[C@H](Br)[C@H]1C=CCC1  -0.92 ± 0.03  2.30 ± 0.03
C1=CCC=C1.ClCCBr>>Cl[C@H](CBr)[C@@H]1C=CCC1  -0.92 ± 0.03  2.30 ± 0.03
C1=CCC=C1.ClCCBr>>Cl[C@H](CBr)[C@H]1C=CCC1  -0.85 ± 0.03  2.31 ± 0.09
C1=CCC=C1.ClCCBr>>Cl[C@H]1C=C[C@@H](CCBr)C1  -0.94 ± 0.03  2.82 ± 0.03
C1=CCC=C1.ClCCBr>>ClCC(Br)C1CC=CC1  -0.93 ± 0.03  3.62 ± 0.04
CC#CCBr>>C=C=C(C)Br  0.04 ± 0.02  2.24 ± 0.09
CC#CCBr>>Br.C=C=C=C  1.28 ± 0.02  2.48 ± 0.02
CC#CCBr>>BrCC1=CC1  0.93 ± 0.02  3.27 ± 0.02
CC#CCBr>>C=C=C=CBr.[H][H]  2.04 ± 0.02  3.87 ± 0.02
CC1=C[C@H](C)[C@H](C)N1CO>>C=O.CC1=C[C@H](C)[C@H](C)N1  0.84 ± 0.03  1.84 ± 0.03
CC1=C[C@H](C)[C@H](C)N1CO>>C/C=C(\C)C/C(C)=N/CO  0.49 ± 0.03  3.45 ± 0.03
C=CN(CC(C)O)[SiH2]BN>>C/C=N/[SiH2]BN.C=C(C)O  0.56 ± 0.03  2.84 ± 0.03
C=CN(CC(C)O)[SiH2]BN>>C=CN(CC(C)BN)[SiH2]O  -1.93 ± 0.03  3.31 ± 0.03
C=CN(CC(C)O)[SiH2]BN>>CC(O)CN1CCNB[SiH2]1  -0.31 ± 0.03  3.95 ± 0.03
C=CN(CC(C)O)[SiH2]BN>>C.C=CN(CC=O)[SiH2]BN  0.64 ± 0.03  3.97 ± 0.03
CBC.CC(C)(C)CBr>>CB(C)C(Br)C(C)(C)C.[H][H]  0.10 ± 0.03  1.45 ± 0.03
CBC.CC(C)(C)CBr>>CB(C)Br.CC(C)(C)C  -1.50 ± 0.03  2.57 ± 0.03
NOC[C@H]1C[C@]1([SiH3])Cl>>N[SiH2][C@]1(Cl)C[C@@H]1CO  -2.91 ± 0.03  1.92 ± 0.02
NOC[C@H]1C[C@]1([SiH3])Cl>>NOC[C@H]1C[C@@H]1[SiH2]Cl  -1.70 ± 0.02  2.42 ± 0.02
NOC[C@H]1C[C@]1([SiH3])Cl>>Cl.NOCC1C=C1[SiH3]  1.65 ± 0.02  3.12 ± 0.02
CCBr.F>>Br.CCF  0.34 ± 0.01  2.31 ± 0.01
CCBr.F>>CBr.CF  0.66 ± 0.01  4.65 ± 0.01
CCBr.F>>FCCBr.[H][H]  1.12 ± 0.01  4.71 ± 0.01
CCBr.F>>C.FCBr  0.55 ± 0.01  4.79 ± 0.01
CCBr.F>>CC(F)Br.[H][H]  1.00 ± 0.01  4.84 ± 0.01